Loss of acetaldehyde: 6 computed examples (gas phase, no zero-point energy; products apart; closed-shell steps only)

(reaction energy, barrier; kcal/mol)
- CC(O)C/C=C/S → C=CCS.CC=O: 15.8 ± 0.5, 46.9 ± 0.5
- CC(=O)C(CF)[SiH](C)C → CC=O.C[Si](C)=CCF: 50.2 ± 0.6, 63.6 ± 0.7
- COP(OC)OCNC(C)=O → CC=O.COP(OC)OC=N: 28.9 ± 0.8, 85.1 ± 0.8
- CC(O)C=C=S → C#CS.CC=O: 30.4 ± 0.4, 42.9 ± 0.4
- CCOCSCC → CC=O.CCSC: 5.0 ± 0.5, 83.8 ± 2.1
- C=C=CN=C=C=C(F)C(C)O → C=C=C/N=C/C#CF.CC=O: 28.1 ± 0.8, 56.2 ± 0.8